Loss of carbon dioxide, calculated reaction energy and barrier (gas phase, electronic energies; products apart; closed-shell steps only)

reaction energy, barrier in eV
C=CCN/C=C/CC(=O)O>>C=CCN/C=C/C.O=C=O  -0.22 ± 0.03  3.27 ± 0.03
C=CC(CO)N/C=C/CC(=O)O>>C=CC(CO)N/C=C/C.O=C=O  -0.23 ± 0.04  3.27 ± 0.04
C=CNC(C=C)C(=O)O>>C=CN/C=C/C.O=C=O  -0.40 ± 0.03  1.89 ± 0.03
C#C[C@@H](OC=O)O[C@@H](C)O>>C=C=COC(C)O.O=C=O  -0.78 ± 0.02  2.07 ± 0.02
C=CC(CC(=O)O)N/C=C\CC>>C=CC(C)N/C=C\CC.O=C=O  -0.17 ± 0.04  3.49 ± 0.04
C=CCN/C=C/CC(=O)O>>C=CCNCC=C.O=C=O  0.07 ± 0.03  2.23 ± 0.03
C=CCN/C=C/C(=O)O>>C=CCNC=C.O=C=O  0.09 ± 0.03  2.57 ± 0.03
COC([SiH3])C(=O)O>>COC[SiH3].O=C=O  -0.20 ± 0.02  3.18 ± 0.02